Computed reactions, easiest found (gas phase, no zero-point energy; products in contact; ±2 kJ/mol)

Reactions of C#C/C=C(\[O-])COc1ccccc1
- [c-]1coc(COc2ccccc2)c1: barrier 124 kJ/mol, ΔE = 85 kJ/mol  (ring closure (ring of 5))
- C#C/C=C1/CO1.[O-]c1ccccc1: barrier 161 kJ/mol, ΔE = 156 kJ/mol
- [CH-]=C=C/C(O)=C\Oc1ccccc1: barrier 211 kJ/mol, ΔE = 94 kJ/mol  ([1,3] hydrogen shift)